Lowest calculated barriers found (gas phase, no zero-point energy; products apart, ions in contact; closed-shell steps only; machine-learned potential, ±0.5 kcal/mol)

Start: CCC(C)N(C)O
- C=NC(C)CC.O: energy change -23.1 kcal/mol, activation energy 58.2 kcal/mol  (loss of water)
- CC/C(C)=N\C.O: energy change -25.2 kcal/mol, activation energy 62.5 kcal/mol  (loss of water)
- C/C=C/C.CNO: energy change 20.6 kcal/mol, activation energy 73.2 kcal/mol
- CCC(O)N(C)C: energy change -28.1 kcal/mol, activation energy 85.7 kcal/mol


Start: C[O+](C)C(C)(C)C
- CC(C)C[O+](C)C: energy change 5.6 kcal/mol, activation energy 34.3 kcal/mol
- C.C=[O+]C(C)(C)C: energy change 8.2 kcal/mol, activation energy 71.9 kcal/mol  (loss of methane)